Calculated reactions, lowest barriers found (gas phase, electronic energies; relative to separate molecules; closed-shell steps only)

# N#C/C=C\F
1. [C-]#[N+]/C=C\F; reaction energy 24.2 ± 0.3 kcal/mol; barrier 60.6 ± 0.3 kcal/mol  ([1,2] shift of a group)
2. N=C=C=CF; reaction energy 37.3 ± 0.3 kcal/mol; barrier 105.8 ± 0.4 kcal/mol

* * *

# C=C(C)/C=C/C#N.c1ccncc1
1. C[C@]1(/C=C/C#N)C[C@H]2C=C[C@@H]1N=C2; reaction energy 1.8 ± 0.9 kcal/mol; barrier 32.3 ± 1.0 kcal/mol  ([4+2] cycloaddition)
2. CC1=C[C@H](C#N)[C@H]2C=CC=N[C@H]2C1; reaction energy -9.7 ± 0.9 kcal/mol; barrier 34.2 ± 0.9 kcal/mol  ([4+2] cycloaddition)
3. C=C(C)[C@H]1C=C=N[C@H]2C=CC=N[C@H]21; reaction energy 54.3 ± 0.9 kcal/mol; barrier 61.6 ± 0.9 kcal/mol  ([4+2] cycloaddition)

* * *

# C=C/C=C\C#N.C=[N+](C)[O-]
1. C=C[C@H]1ON(C)C[C@H]1C#N; reaction energy -23.1 ± 0.7 kcal/mol; barrier 12.1 ± 0.7 kcal/mol  ([3+2] cycloaddition)

* * *

# N#C/C=C/c1cccs1.S
1. N#CC/C=C1/SC=CC1S; reaction energy 4.3 ± 0.7 kcal/mol; barrier 39.0 ± 0.7 kcal/mol  (addition)
2. N#C/C=C/C1(S)C=CCS1; reaction energy 6.7 ± 0.7 kcal/mol; barrier 46.4 ± 0.7 kcal/mol  (addition)
3. N#CCC(S)c1cccs1; reaction energy -15.1 ± 0.7 kcal/mol; barrier 46.4 ± 2.1 kcal/mol  (addition)
4. N=C(S)/C=C/c1cccs1; reaction energy -6.1 ± 0.7 kcal/mol; barrier 47.7 ± 0.7 kcal/mol  (addition)
5. N#C/C=C/[C@H]1C=C[C@H](S)S1; reaction energy 5.3 ± 0.7 kcal/mol; barrier 49.3 ± 0.7 kcal/mol  (addition)